Easiest reactions found, calculated (gas phase, no zero-point energy; reactants and products apart; closed-shell steps only; from a machine-learned potential, ±0.6 kcal/mol)

**CP1C2CN21.N/N=C1/CCO1**

| product | reaction energy (kcal/mol) | barrier (kcal/mol) | kind |
|---|---|---|---|
| CP1OCC/C(=N/N)C2CN21 | -70.0 | 50.9 |  |

**CCC(S)N(C)C**

| product | reaction energy (kcal/mol) | barrier (kcal/mol) | kind |
|---|---|---|---|
| CCC([S-])[NH+](C)C | 17.0 | 28.1 | [1,3] hydrogen shift |
| CC(CS)N(C)C | 1.9 | 78.2 |  |
| CCC(=S)N(C)C.[H][H] | 16.0 | 80.4 | loss of hydrogen |

**C/N=C1/CC(OC)CO1**

| product | reaction energy (kcal/mol) | barrier (kcal/mol) | kind |
|---|---|---|---|
| C/N=C1/C=CCO1.CO | 13.5 | 65.3 | loss of methanol |
| C/N=C1/CC=CO1.CO | 15.9 | 74.8 | loss of methanol |
| C/N=C/CC(C=O)OC | 12.8 | 84.2 |  |
| C/N=C1\COC(CO)C1 | 1.4 | 87.7 |  |